Computed barriers and reaction energies (gas phase, no zero-point energy; relative to separate molecules; closed-shell steps only)

CCCOC[O:1][OH:2]>>CCCOC[OH+:1][O-:2]
broken O2-H3; formed O1-H3
barrier 2.23 ± 0.01 eV; energy change 1.82 ± 0.01 eV

CCC[O:1][CH2:2][O:3][OH:4]>>CCC[O:1][O:3][CH2:2][OH:4]
broken O1-C2, O3-O4; formed O1-O3, C2-O4
barrier 2.88 ± 0.01 eV; energy change -0.20 ± 0.01 eV


COC/[CH:1]=[CH:2]/C(C)=O.[SH2:3]>>COC[CH2:1][CH:2](C(C)=O)[SH:3]
broken S3-H4; formed C1-H4, C2-S3
barrier 2.10 ± 0.03 eV; energy change -0.88 ± 0.03 eV

COC/[CH:1]=[CH:2]/C(C)=O.[SH2:3]>>COC[CH:1]([CH2:2]C(C)=O)[SH:3]
broken S3-H4; formed C1-S3, C2-H4
barrier 2.15 ± 0.03 eV; energy change -0.89 ± 0.03 eV


CC(=O)/[CH:2]=[CH:1]/P(C)C.c1c[cH:4]nc[cH:3]1>>CC(=O)[C@H:2]1[C@H:1](P(C)C)[C@@H:3]2C=C[C@H:4]1N=C2
formed C1-C3, C2-C4
barrier 1.24 ± 0.04 eV; energy change -0.05 ± 0.04 eV